Lowest calculated barriers found (gas phase, no zero-point energy; products apart; closed-shell steps only)

reaction, barrier, reaction energy (kcal/mol)
O=c1ccoc(C2CC2)c1 >> C/C=C/c1cc(=O)cco1  62.1 ± 2.0  -10.5 ± 0.4
O=c1ccoc(C2CC2)c1 >> C=C/C=C1\CC(=O)C=CO1  76.3 ± 2.0  3.1 ± 0.4
O=c1ccoc(C2CC2)c1 >> C1=CC2=CC(=CCCO2)O1  96.8 ± 2.0  68.3 ± 0.4
O=c1ccoc(C2CC2)c1 >> O=CC1CCC=C=CC1=O  100.2 ± 0.4  22.4 ± 0.4
O=c1ccoc(C2CC2)c1 >> O=C1[C@H]2C(=C3CC3)OC[C@@H]12  101.0 ± 0.4  56.0 ± 0.4
CS(=O)(=O)c1cc(=O)cco1 >> C=S(=O)(O)c1cc(=O)cco1  63.3 ± 0.8  45.7 ± 0.8
CS(=O)(=O)c1cc(=O)cco1 >> C#CS(C)(=O)=O.O=C=CC=O  81.0 ± 0.8  59.6 ± 0.8
COC(=O)c1cc(=O)cco1 >> C#C.COC(=O)C(=O)C=C=O  79.2 ± 0.4  55.2 ± 0.4
COC(=O)c1cc(=O)cco1 >> C#CC(=O)OC.O=C=CC=O  86.5 ± 0.4  59.7 ± 0.5
O=c1ccoc(C(F)F)c1 >> OC1=C=C(C(F)F)OC=C1  62.7 ± 0.7  42.9 ± 0.7
O=c1ccoc(C(F)F)c1 >> OC1=C=COC(C(F)F)=C1  64.7 ± 0.7  45.7 ± 0.7
O=c1ccoc(C(F)F)c1 >> C#C.O=C=CC(=O)C(F)F  78.3 ± 0.7  56.1 ± 0.7
O=c1ccoc(C(F)F)c1 >> C#CC(F)F.O=C=CC=O  81.1 ± 0.7  59.5 ± 0.7
O=c1ccoc(C(F)F)c1 >> C=COC(C=C=O)=C(F)F  103.6 ± 0.8  47.2 ± 0.7
CC(=O)Oc1cc(=O)cco1 >> CC(=O)C1C(=O)C=COC1=O  44.9 ± 0.4  -1.5 ± 0.4
CC(=O)Oc1cc(=O)cco1 >> C=C=O.O=C1C=COC(=O)C1  52.4 ± 0.4  25.2 ± 0.4
CC(=O)Oc1cc(=O)cco1 >> CC(=O)OC1=CC(O)=C=CO1  64.0 ± 0.4  45.2 ± 0.4
CC(=O)Oc1cc(=O)cco1 >> C#C.CC(=O)OC(=O)C=C=O  72.7 ± 0.4  49.4 ± 0.5
CC(=O)Oc1cc(=O)cco1 >> C=C(O)Oc1cc(=O)cco1  77.0 ± 0.4  25.3 ± 0.5
CC(=O)Cc1cc(=O)cco1 >> C/C(O)=C/c1cc(=O)cco1  68.6 ± 0.4  5.4 ± 0.4
CC(=O)Cc1cc(=O)cco1 >> C#CCC(C)=O.O=C=CC=O  78.2 ± 0.4  58.5 ± 0.4
CC(=O)Cc1cc(=O)cco1 >> C[C@H]1C=C2OC=CC(=O)[C@@H]2O1  82.5 ± 2.0  22.5 ± 0.5
C[Si](C)(C)c1cc(=O)cco1 >> C#C.C[Si](C)(C)C(=O)C=C=O  84.4 ± 0.8  61.8 ± 0.8
C[Si](C)(C)c1cc(=O)cco1 >> C[Si]1(C)CC12C=C(O)C=CO2  94.7 ± 0.8  47.5 ± 0.8
O=c1ccoc(-c2ccc(Cl)cc2)c1 >> C#C.O=C=CC(=O)c1ccc(Cl)cc1  79.5 ± 1.0  56.4 ± 1.0
O=c1ccoc(F)c1 >> OC1=C=C(F)OC=C1  63.1 ± 0.6  41.1 ± 0.6
O=c1ccoc(F)c1 >> OC1=C=COC(F)=C1  63.6 ± 0.6  44.8 ± 0.6
O=c1ccoc(F)c1 >> C#C.O=C=CC(=O)F  67.5 ± 0.6  42.6 ± 0.6
O=c1ccoc(F)c1 >> O=C1C=C(F)O[C]C1  76.7 ± 0.6  62.9 ± 0.6
O=c1ccoc(F)c1 >> C#CF.O=C=CC=O  94.2 ± 0.6  75.9 ± 0.6
O=c1ccoc(-c2ccccc2)c1 >> C#Cc1ccccc1.O=C=CC=O  77.0 ± 0.5  58.0 ± 0.5
O=c1ccoc(C(F)(F)F)c1 >> OC1=C=C(C(F)(F)F)OC=C1  63.6 ± 0.8  44.4 ± 0.8
O=c1ccoc(C(F)(F)F)c1 >> C#C.O=C=CC(=O)C(F)(F)F  78.0 ± 0.8  56.9 ± 0.8
O=c1ccoc(C(F)(F)F)c1 >> O=C1C=C(C(F)(F)F)O[C]C1  78.8 ± 0.8  63.7 ± 0.8
O=c1ccoc(C(F)(F)F)c1 >> C#CC(F)(F)F.O=C=CC=O  84.7 ± 0.8  59.7 ± 0.8
CCc1cc(=O)cco1 >> CCC1=CC(O)=C=CO1  63.8 ± 0.4  45.0 ± 0.4
CCc1cc(=O)cco1 >> C#CCC.O=C=CC=O  78.6 ± 0.4  59.2 ± 0.4
CCc1cc(=O)cco1 >> C#C.CCC(=O)C=C=O  80.4 ± 0.4  56.8 ± 0.4
CCc1cc(=O)cco1 >> OC1=CC2(CC2)OC=C1  107.8 ± 0.7  35.5 ± 0.4
CCc1cc(=O)cco1 >> C#CC(=O)CC(=O)CC  111.7 ± 0.4  36.6 ± 0.4